Isomers by computed energy, kcal/mol (gas phase, no zero-point energy; best shapes found; machine-learned potential, ±0.6 kcal/mol)

CN(C=O)CP  0.0
CN1COPC1  0.6
CO/C=N/CP  17.4

---

CC1CC(=O)C(=C=O)C1=S  0.0
CC1C=C(O)C(=C=O)C1=S  15.1
C=CCC(=O)C(=C=S)C=O  30.6

---

CCC1=C(F)C(F)(Br)C1=O  0.0
CCC(=C=C(F)Br)C(=O)F  1.5
C=C(C(C)=O)/C(F)=C(/F)Br  4.7
CCC(=C=O)/C(F)=C(/F)Br  8.5
O=CC1(/C(F)=C(/F)Br)CC1  13.5
CC[C@]12C(=O)[C@@]1(F)[C@]2(F)Br  26.9

---

CP(Br)C(C)(C)C  0.0
CP(C)C(C)(C)Br  14.1
CC(CBr)P(C)C  18.9

---

CB(C)OC(C)O  0.0
CB(C)OCCO  11.3
C[BH-](C)[O+]1CC1O  70.7
C[BH-](C)[OH+]C[C]O  105.2

---

CC(Cl)(C=C=N)/N=C/O  0.0
CC(Cl)(C#CN)NC=O  5.3
CC(Cl)(C#CN)/N=C/O  14.4
CC1(Cl)/C(=C\N)N1C=O  15.2

---

O=C(F)C1=NCCO1  0.0
C=C/N=C(\O)C(=O)F  8.4
O=C(F)C(=O)N1CC1  16.1

---

CC(=O)NC1(O)N=C1O  0.0
CC1(N)ON=C(O)C1=O  12.2
C[C@]12N[C@@]1(O)C(=O)NO2  31.6
C[C@]12N[C@@]1(O)C(O)=NO2  32.4
CC1=NC1(O)/C(O)=N\O  45.0

---

CN1CC=COC1  0.0
C=C1CN(C)CO1  1.8
C#CCN(C)CO  28.2

---

CNc1ccsc1NN  0.0
C/N=C1\C[C@H]2NN[C@@H]1S2  7.2
C/N=C1\C=CSC1NN  7.7
C=NC1=CCSC1NN  13.3
C/N=C(/C=N/N)CC=S  16.3
C/N=C(\C=C/S)/C=N/N  16.5